Calculated relative energies of isomers, kcal/mol (gas phase, electronic energies; best shapes found; machine-learned potential, ±0.4 kcal/mol)

CN[SiH2]C(C)C < CNC(C)(C)[SiH3] < C[NH2+]C(C)(C)[SiH2-]
0.0, 27.2, 66.7